Calculated reactions, lowest barriers found (electronic energies, gas phase; products apart; from a machine-learned potential, ±1.8 kJ/mol)

reaction, barrier, reaction energy (kJ/mol)
CC1OCN1S -> C/C=N\S.C=O | 178 | +17
CC1OCN1S -> C=NS.CC=O | 190 | +4
CC1OCN1S -> C/C=N/S.C=O | 195 | +15